Lowest calculated barriers found (gas phase, no zero-point energy; reactants and products apart; machine-learned potential)

Start: C[C@@]1(C=O)C[C@@H]1NC=S

| product | barrier (kcal/mol) | reaction energy (kcal/mol) |
|---|---|---|
| C/C(=C/O)C/C=N/C=S | 21.8 ± 0.6 | 8.3 ± 0.6 |
| C[C@@]1(C=O)C[C@@H]1/N=C/S | 41.8 ± 0.7 | 10.2 ± 0.6 |
| CC(/C=C\NC=S)=C/O | 62.0 ± 0.7 | -2.9 ± 0.6 |
| C=C(C=O)CCNC=S | 62.4 ± 0.6 | -5.1 ± 0.6 |

Start: C/N=C1\NC1(C)C(C)=O

| product | barrier (kcal/mol) | reaction energy (kcal/mol) |
|---|---|---|
| CN=C=N/C(C)=C(/C)O | 35.0 ± 0.6 | -14.8 ± 0.7 |
| C=N/C(N)=C(\C)C(C)=O | 56.6 ± 2.1 | -25.3 ± 0.6 |

Start: CC1C=C(F)SNC12CC2

| product | barrier (kcal/mol) | reaction energy (kcal/mol) |
|---|---|---|
| C[C@@H]1C(=N)CC[C@@H]1C(F)=S | 48.6 ± 0.7 | -28.6 ± 0.7 |
| C/C(=C/C(F)=S)C1(N)CC1 | 74.7 ± 2.1 | -0.9 ± 0.7 |
| C[C@@H]1C=C(F)S[NH2+][C@@]12[CH-]C2 | 83.2 ± 0.7 | 82.3 ± 0.7 |
| CCC1=NSC(F)=CC1C | 87.8 ± 0.7 | -17.0 ± 0.7 |
| CC/C=C(/F)SN=C1CC1 | 106.4 ± 0.7 | 27.7 ± 0.7 |
| C/C=C/[C-](F)/[S+]=N\C1CC1 | 106.4 ± 0.7 | 42.7 ± 0.7 |

Start: COC(C)(F)Cl.N=C=C(O)F

| product | barrier (kcal/mol) | reaction energy (kcal/mol) |
|---|---|---|
| COC(C)(F)Cl.N#CC(O)F | 53.1 ± 0.8 | -35.3 ± 0.8 |